Computed activation energies (gas phase, electronic energies; relative to separate molecules; ±0.8 kcal/mol)

CN(C)C([CH3:3])=[S:4].S=C1S[N:2]=[CH:1]1 → CN(C)C(=[CH2:3])[S:4][CH:1]1C(=S)S[NH:2]1 (addition): broken C3–H5; formed C1–S4, N2–H5; barrier 16.3 kcal/mol